Computed reactions and their energies (gas phase, no zero-point energy; products apart; closed-shell steps only; machine-learned potential, ±0.018 eV)

reaction, reaction energy (eV)
C/N=N\CCC(C)=O -> CCCC(C)=O.N#N | -2.73
C/N=N\CCC(C)=O -> C=NN=C.CC(C)=O | 0.48
C/N=N\CC(=O)OC -> CCC(=O)OC.N#N | -2.95
C/N=N\CC(=O)OC -> C=NN1CC1(O)OC | 1.14
C/N=N\CC(=O)OC -> C.CO/C([O-])=C/[N+]#N | -0.20
C/N=N\CC(=O)OC -> C=NNCC(=O)OC | -0.39
C/N=N\CC(=O)OC -> C/N=N\C=C(\O)OC | 0.77
C/N=N\CC(=O)OC -> C=NN=C.COC=O | 0.56
C/N=N\COC -> CCOC.N#N | -2.75
C/N=N\COC -> C=NNC.C=O | 0.14
C/N=N\COC -> C=N/N=C\OC.[H][H] | 0.70
C/N=N\COC -> C=NN(C)OC | 0.79
C#CC/N=N\C -> C#CCC.N#N | -2.91
C#CC/N=N\C -> C=NN1CC1=C | -0.06
C#CC/N=N\C -> C#C/C=N\N=C.[H][H] | 0.86
C=CCC/N=N\C -> C=CCN(C)N=C | -0.12
C=CCC/N=N\C -> C=NN1CCCC1 | -0.91
C/N=N/CCCl -> C=C/N=N/C.Cl | 0.68
C/N=N/CCCl -> C/N=N\Cl.C=C | 1.43
C/N=N/CCCl -> CN/N=C/CCl | -0.02
C/N=N/CCCl -> CN/N=C\CCl | 0.02
C/N=N/CCCl -> C=NNCCCl | -0.01
C/N=N/CCCl -> C=[NH+][N-]CCCl | 0.92
C/N=N/CCCl -> C/N=N/C(C)Cl | -0.10